Lowest calculated barriers found (gas phase, no zero-point energy; relative to separate molecules; ±0.8 kcal/mol)

{
  "reactant": "ClC1CC=CO1.[C-]#[N+]C(=S)SC",
  "reactions_kcal_mol": [
    {
      "product": "[CH]N(C(=S)SC)[C@H]1C=C[C@H](Cl)O1",
      "barrier": 36.4,
      "reaction_energy": 14.8,
      "type": "addition"
    },
    {
      "product": "CSC(=S)/N=C\\[C@H]1C=C[C@H](Cl)O1",
      "barrier": 38.4,
      "reaction_energy": -30.9,
      "type": "addition"
    },
    {
      "product": "[C-]#[N+]C(=S)SC[C@H]1CO[C@@H](Cl)C1",
      "barrier": 90.1,
      "reaction_energy": -23.2,
      "type": "addition"
    }
  ]
}